Easiest reactions found, calculated (gas phase, no zero-point energy; products apart; from a machine-learned potential)

reaction, reaction energy, barrier (kcal/mol)
C=C1CC(CC)C(=N)N1 >> C=C1CC(CC)C(N)=N1  -0.5 ± 0.6  50.7 ± 0.6
C=C1CC(CC)C(=N)N1 >> C=C.C=C1CC=C(N)N1  39.9 ± 0.6  63.7 ± 0.6
C=C1CC(CC)C(=N)N1 >> CCC1CC(C)=NC1=N  -2.2 ± 0.6  70.2 ± 0.6
C=C1CC(CC)C(=N)N1 >> C=C(N)CC(C#N)CC  6.8 ± 0.6  78.2 ± 0.6
C=C1CC(CC)C(=N)N1 >> CCC(C#N)CC(C)=N  2.6 ± 0.6  83.0 ± 0.7
C=C1CC(CC)C(=N)N1 >> C=C1CN/C(=C/CC)N1  19.0 ± 0.6  88.9 ± 2.1
C=C1CC(CC)C(=N)N1 >> C[C@@]12CC[C@@H](C1)C(=N)N2  -6.7 ± 0.6  94.2 ± 0.7
CC/C=N\N=C(/C)O >> CC/C=N\NC(C)=O  -8.3 ± 0.6  32.7 ± 0.6
CC/C=N\N=C(/C)O >> C=C(O)[N-]/[NH+]=C\CC  28.2 ± 0.6  40.8 ± 0.6